Computed reactions and their energies (gas phase, no zero-point energy; products apart; closed-shell steps only)

CC1COO1
  C=O.CC=O   ΔE -54.0 ± 0.2 kcal/mol  (retro-[2+2] cycloaddition)
  C=CCOO   ΔE -3.2 ± 0.2 kcal/mol

C=COC(=O)C[Si](C)(C)C
  C#C.C[Si](C)(C)CC(=O)O   ΔE 29.6 ± 0.7 kcal/mol  (loss of acetylene)
  C=CO/C(O)=C/[Si](C)(C)C   ΔE 24.1 ± 0.7 kcal/mol  ([1,3] hydrogen shift)
  C.C=COC(=O)C[Si](=C)C   ΔE 57.6 ± 0.7 kcal/mol  (loss of methane)
  C=C=O.C[Si](C)(C)C[C]O   ΔE 76.4 ± 0.7 kcal/mol  (loss of ketene)